Isomers by computed energy, kcal/mol (electronic energies, gas phase; best shapes found; from a machine-learned potential, ±0.5 kcal/mol)

| isomer | energy |
|---|---|
| Cc1ccnc(O)n1 | 0.0 |
| C=C1CC=NC(=O)N1 | 20.2 |
| CC1=NC(=O)N=CC1 | 23.4 |

---

| isomer | energy |
|---|---|
| C/C(N)=N/C(C)(C)C=N | 0.0 |
| CC(=N)/N=C(\C)CCN | 4.4 |
| C/C(N)=N/[C@@]1(C)C[C@@H]1N | 12.0 |

---

| isomer | energy |
|---|---|
| CC1=C(S)SCC1 | 0.0 |
| C/C=C(\C)C(=S)S | 11.0 |
| CCC1(C)SC1=S | 13.0 |
| C=CC(C)C(=S)S | 15.6 |
| C=CC(C)=C(S)S | 18.9 |
| CC1(C(=S)S)CC1 | 19.8 |
| CC(=C=S)CCS | 22.6 |

---

| isomer | energy |
|---|---|
| CCC(=S)C(N)O | 0.0 |
| C/C=C(\S)C(N)O | 2.3 |
| CC(N)/C(S)=C/O | 4.2 |

---

| isomer | energy |
|---|---|
| Nc1cocc1F | 0.0 |
| NC1=C(F)[C@@H]2O[C@H]12 | 54.1 |
| [NH2+]=C1C(F)=CC1[O-] | 55.9 |

---

| isomer | energy |
|---|---|
| CNC(=O)C(O)N(C)O | 0.0 |
| CNC(=O)C([O-])[NH+](C)O | 9.6 |
| C/N=C(/O)C(O)N(C)O | 18.0 |
| CN/C(O)=C(\O)N(C)O | 28.2 |